Computed barriers and reaction energies (electronic energies, gas phase; products apart; closed-shell steps only)

reactant: N#C[CH:1](N)[CH2:2][F:3]
product: N#C[C:1](N)=[CH2:2].[FH:3]
bonds: broken C1-H4, C2-F3; formed F3-H4
barrier: 63.7 ± 0.4 kcal/mol
reaction energy: 6.4 ± 0.4 kcal/mol

reactant: N#C[CH:1]([NH2:2])[CH2:3]F
product: N#C/[CH:1]=[CH:3]\F.[NH3:2]
bonds: broken C1-N2, C3-H4; formed N2-H4
barrier: 74.6 ± 0.4 kcal/mol
reaction energy: 14.5 ± 0.4 kcal/mol

reactant: N#C[CH:1]([NH2:2])[CH2:3][F:4]
product: N#C[CH:1]([CH2:3][NH2:2])[F:4]
bonds: broken C1-N2, C3-F4; formed C1-F4, N2-C3
barrier: 74.7 ± 0.4 kcal/mol
reaction energy: 2.1 ± 0.4 kcal/mol

reactant: N#C[CH:1]([NH2:2])[CH2:3]F
product: N#C/[CH:1]=[CH:3]/F.[NH3:2]
bonds: broken C1-N2, C3-H4; formed N2-H4
barrier: 74.8 ± 0.4 kcal/mol
reaction energy: 14.2 ± 0.4 kcal/mol

reactant: N#C[CH:1]([NH2:2])[CH2:3][F:4]
product: N#C[C:1](=[NH:2])[CH3:3].[FH:4]
bonds: broken C1-H5, N2-H6, C3-F4; formed C3-H5, F4-H6
barrier: 76.4 ± 0.5 kcal/mol
reaction energy: 4.4 ± 0.4 kcal/mol

reactant: CC(C)(C)C[C:1](C#N)([NH2:2])[CH2:3]C#[N:4]
product: C(=[CH2:3])=[NH:4].CC(C)(C)C[C:1](C#N)=[NH:2]
bonds: broken C1-C3, N2-H5; formed N4-H5
barrier: 56.9 ± 0.8 kcal/mol
reaction energy: 41.0 ± 0.8 kcal/mol

reactant: CC(C)(CC(N)(CC#N)[C:1]#[N:2])[CH3:3]
product: CC1(C)CC(N)(CC#N)[C:1](=[NH:2])[CH2:3]1
bonds: broken C3-H4; formed C1-C3, N2-H4
barrier: 89.5 ± 0.8 kcal/mol
reaction energy: -8.3 ± 0.8 kcal/mol

reactant: CC(C)(C)[CH2:1]C(N)(C#N)CC#[N:2]
product: CC(C)(C)[C@H:1]1[C@](N)(C#N)C[C][NH:2]1
bonds: broken C1-H3; formed C1-N2, N2-H3
barrier: 90.9 ± 0.8 kcal/mol
reaction energy: 36.6 ± 0.8 kcal/mol